Calculated reactions (gas phase, no zero-point energy; relative to separate molecules; closed-shell steps only; ±0.6 kcal/mol)

reactant: CN[C@H](CO)[C@H](C)O
product: C=CC(CO)NC.O
barrier: 72 kcal/mol

reactant: CN[C@H](CO)[C@H](C)O
product: CC=O.CNCCO
barrier: 90 kcal/mol

reactant: CN[C@H](CO)[C@H](C)O
product: C.CNC(C=O)CO
barrier: 95 kcal/mol

reactant: CN[C@H](CO)[C@H](C)O
product: C=O.CNCC(C)O
barrier: 97 kcal/mol

reactant: C/C=C(\N)N/C=N/N
product: C/C=C(\[NH3+])[N-]/C=N/N
barrier: 47 kcal/mol

reactant: C/C=C(\N)N/C=N/N
product: C/C=C(N)/N=C/NN
barrier: 48 kcal/mol

reactant: C/C=C(\N)N/C=N/N
product: C[C@H]1C(=N)N[C@H]1NN
barrier: 50 kcal/mol

reactant: C/C=C(\N)N/C=N/N
product: C/C=C(\N)N/[C-]=N/[NH3+]
barrier: 54 kcal/mol

reactant: C/C=C(\N)N/C=N/N
product: C/C=C(\N)[N-]CN=[NH2+]
barrier: 72 kcal/mol

reactant: C1CSCNO1.C=C(S)B(C)O
product: CB(O)C1(S)CCCSCNO1
barrier: 63 kcal/mol

reactant: C1CSCNO1.C=C(S)B(C)O
product: CB(O)C(S)CN1CSCCO1
barrier: 74 kcal/mol

reactant: CN[C@H]1CC[C@@H](N)[C@@H]1S
product: CNC(C=S)CCCN
barrier: 70 kcal/mol

reactant: CN[C@H]1CC[C@@H](N)[C@@H]1S
product: CC[C@H](NC)[C@@H](S)C=N
barrier: 96 kcal/mol